Partners for CCBr: lowest computed barriers found (gas phase, electronic energies; relative to the pair in contact; products in contact; from a machine-learned potential, ±1.6 kJ/mol)

barrier and reaction energy in kJ/mol
bromide → Br.C=C.[Br-]   132   107
cyanide → CCC#N.[Br-]   43   -182
borohydride → B.CC.[Br-]   61   -69
protonated formaldehyde → [OH2+]CCCBr   214   -74
hydroxide → CCO.[Br-]   10   -191
methoxide → CCOC.[Br-]   6   -208
cyanomethanide → C=C.CC#N.[Br-]   61   -156